Computed barriers and reaction energies (gas phase, no zero-point energy; products apart; closed-shell steps only)

OB(O)CCC[CH:1]1[CH2:2][CH2:3][CH2:4]1 → OB(O)CCC[CH:1]=[CH2:4].[CH2:2]=[CH2:3] (retro-[2+2] cycloaddition): broken C1-C2, C3-C4; reaction energy 23.4 ± 0.7 kcal/mol   barrier 68.8 ± 2.1 kcal/mol

OB(O)CCC[CH:1]1C[CH2:2][CH2:3]1 → OB(O)CCC[C:1](C[CH3:2])=[CH2:3] (rearrangement): broken C1-H4, C2-C3; formed C2-H4; reaction energy -8.0 ± 0.7 kcal/mol   barrier 80.0 ± 2.1 kcal/mol

O[B:3](O)[CH2:2]C[CH2:1]C1CCC1 → O[B:3](O)[CH:1](C[CH3:2])C1CCC1 (rearrangement): broken C1-H4, C2-B3; formed C1-B3, C2-H4; reaction energy 0.9 ± 0.7 kcal/mol   barrier 107.1 ± 0.7 kcal/mol


c1ccc(CCCC[CH:1]2[CH2:2][O:3]2)cc1 → c1ccc(CCCC[C:1]([CH3:2])=[O:3])cc1 (rearrangement): broken C1-H4, C2-O3; formed C2-H4; reaction energy -28.9 ± 0.5 kcal/mol   barrier 62.0 ± 2.1 kcal/mol

c1ccc(CCC[CH2:1][CH:2]2C[O:3]2)cc1 → c1ccc(CCC/[CH:1]=[CH:2]\C[OH:3])cc1 (rearrangement): broken C1-H4, C2-O3; formed O3-H4; reaction energy -8.5 ± 0.5 kcal/mol   barrier 65.0 ± 0.5 kcal/mol